Loss of propene, calculated barrier (gas phase, no zero-point energy; closed-shell steps only; from a machine-learned potential, ±0.6 kcal/mol)

(barrier; kcal/mol)
CC(C)SC#CF → C=CC.FC=C=S: 39.6
C=CC/C([O-])=C/C(C)=O → C=CC.CC(=O)C#C[O-]: 54.0
CC(C)SC#CF → C=CC.FC#CS: 65.3
CCCO[SiH](N)/C=C(/P)S → C=CC.N[SiH](O)/C=C(/P)S: 70.5
CC(C)C/N=C(\[O-])F → C=CC.C=NC([O-])F: 79.4
CC(C)CS(=O)(=O)Cl → C=CC.C=S(=O)(O)Cl: 87.6